[1,5] shift of a group: 6 computed examples (electronic energies, gas phase; closed-shell steps only; from a machine-learned potential, ±0.6 kcal/mol)

barrier, reaction energy in kcal/mol
- CC1(CO)C=CN=N1 → CC1=NN=CC1CO: 34.1, -4.7
- CN(S)CC=C=C=C=N → C=CC#CC(=N)N(C)S: 50.3, -22.3
- C=CC1(C)C=CC(C)=C1 → C=CC1C=C(C)C=C1C: 30.8, -2.6
- CC1(CO)C=CN=N1 → Cn1nccc1CO: 42.0, -21.8
- CCC1=NC(C)=CC1(C)N → CCC1=C(C)C(N)C(C)=N1: 59.1, 0.3
- C[C@@H]1CC(C=C=O)=C[C@@H](O)O1 → CC1C/C(=C/C(=O)O)C=CO1: 66.0, -24.6